Easiest reactions found, calculated (electronic energies, gas phase; products apart; closed-shell steps only)

**CC1=C(Cl)OCB(O)C1**
- CC1(C(=O)Cl)CB(O)C1: ΔE = -7.7 ± 0.6 kcal/mol, activation energy 43.3 ± 2.1 kcal/mol
- CC1=C[BH-](O)C[O+]=C1Cl: ΔE = 45.0 ± 0.6 kcal/mol, activation energy 49.1 ± 0.6 kcal/mol
- CC(C)=C(Cl)OCB=O: ΔE = 9.4 ± 0.6 kcal/mol, activation energy 63.3 ± 0.6 kcal/mol

* * *

**NCCC(CO)CO**
- C=CC(CO)CO.N: ΔE = 15.2 ± 0.6 kcal/mol, activation energy 71.4 ± 0.6 kcal/mol
- C=C(CO)CCN.O: ΔE = 10.1 ± 0.6 kcal/mol, activation energy 75.0 ± 0.6 kcal/mol
- C=N.CC(CO)CO: ΔE = 21.3 ± 0.6 kcal/mol, activation energy 86.0 ± 0.6 kcal/mol
- NCCC(C=O)CO.[H][H]: ΔE = 26.0 ± 0.6 kcal/mol, activation energy 91.5 ± 0.6 kcal/mol
- C=O.NCCCCO: ΔE = 21.5 ± 0.6 kcal/mol, activation energy 91.6 ± 0.6 kcal/mol

* * *

**C=CC(N)OC(N)=O**
- C=CC=N.NC(=O)O: ΔE = 12.1 ± 0.6 kcal/mol, activation energy 19.9 ± 0.6 kcal/mol
- N/C=C/COC(N)=O: ΔE = 0.6 ± 0.6 kcal/mol, activation energy 31.6 ± 0.6 kcal/mol
- C=C=CN.NC(=O)O: ΔE = 30.4 ± 0.6 kcal/mol, activation energy 42.9 ± 0.6 kcal/mol
- C=CC(N)OC(=N)O: ΔE = 19.3 ± 0.6 kcal/mol, activation energy 55.9 ± 0.6 kcal/mol
- C[C@@H]1OC(=N)O[C@@H]1N: ΔE = 7.0 ± 0.6 kcal/mol, activation energy 72.5 ± 0.6 kcal/mol

* * *

**C#CC(=O)COCC**
- C=C1C(=O)COC1C: ΔE = -37.6 ± 0.3 kcal/mol, activation energy 63.0 ± 0.3 kcal/mol
- C#C/C(O)=C\OCC: ΔE = 7.6 ± 0.3 kcal/mol, activation energy 68.6 ± 0.3 kcal/mol
- C#CC(=O)CO.C=C: ΔE = 15.4 ± 0.3 kcal/mol, activation energy 70.3 ± 0.3 kcal/mol
- C#CC1(O)CCOC1: ΔE = -6.0 ± 0.3 kcal/mol, activation energy 83.8 ± 0.4 kcal/mol
- OC1=C=CCCOC1: ΔE = 2.2 ± 0.3 kcal/mol, activation energy 88.2 ± 0.3 kcal/mol

* * *

**C[C@@H](O)[C@@H](O)ON**
- CC(O)C=O.NO: ΔE = 15.4 ± 0.5 kcal/mol, activation energy 50.5 ± 0.5 kcal/mol
- C/C(O)=C/ON.O: ΔE = 17.4 ± 0.5 kcal/mol, activation energy 69.9 ± 0.5 kcal/mol
- C=CC(O)ON.O: ΔE = 18.0 ± 0.5 kcal/mol, activation energy 76.3 ± 0.5 kcal/mol
- C/C=C(\O)ON.O: ΔE = 18.1 ± 0.5 kcal/mol, activation energy 84.5 ± 0.5 kcal/mol

* * *

**NOCOCCP(N)O**
- N=PCCOCON.O: ΔE = 43.8 ± 0.6 kcal/mol, activation energy 57.1 ± 0.6 kcal/mol
- NP(O)CCOC[NH2+][O-]: ΔE = 15.8 ± 0.6 kcal/mol, activation energy 62.4 ± 2.1 kcal/mol
- N.NP(O)CCOC=O: ΔE = -48.5 ± 0.6 kcal/mol, activation energy 63.5 ± 2.1 kcal/mol
- NOCOC/C=P/N.O: ΔE = 38.1 ± 0.6 kcal/mol, activation energy 66.8 ± 0.6 kcal/mol
- CCOCON.NP=O: ΔE = 7.2 ± 0.6 kcal/mol, activation energy 67.8 ± 0.6 kcal/mol
- C=CP(N)O.NOCO: ΔE = 14.8 ± 0.6 kcal/mol, activation energy 69.8 ± 0.6 kcal/mol